Easiest reactions found, calculated (gas phase, no zero-point energy; machine-learned potential)

reaction, barrier, reaction energy (kcal/mol)
C[C@@H]1[C@@H]2CCN(S2)SN1C >> CC1C2CCN=S2SN1C  31.6 ± 2.1  8.8 ± 0.7
C[C@@H]1[C@@H]2CCN(S2)SN1C >> CC1C2CC[N+]([S-])(S2)N1C  46.2 ± 2.1  28.3 ± 0.7
C[C@@H]1[C@@H]2CCN(S2)SN1C >> C=CC1CCN(SNC)S1  66.7 ± 0.7  9.4 ± 0.7
C[C@@H]1[C@@H]2CCN(S2)SN1C >> CC1=CCCN(S)SN1C  75.0 ± 2.1  9.8 ± 0.7
C[C@@H]1[C@@H]2CCN(S2)SN1C >> CC1C=CCN(S)SN1C  83.6 ± 0.7  16.5 ± 0.7